Easiest reactions found, calculated (electronic energies, gas phase; products apart, ions in contact; closed-shell steps only)

reaction, barrier, reaction energy (eV)
C/N=C1\OC1(NC)ON >> C/N=C([O-])/C(=[NH+]/C)ON  0.18 ± 0.03  -0.74 ± 0.03
C/N=C1\OC1(NC)ON >> C/N=C1\O\C1=N/C.[NH3+][O-]  1.80 ± 0.03  1.98 ± 0.03
CCC(C)[SiH3] >> C/C=C/C.[SiH4]  3.41 ± 0.02  1.15 ± 0.02
CCC(C)[SiH3] >> CC1CC[SiH2]1.[H][H]  3.69 ± 0.02  1.30 ± 0.02
CCC(C)[SiH3] >> CCC1C[SiH2]1.[H][H]  4.00 ± 0.02  1.89 ± 0.02
CCC(C)[SiH3] >> C[C@H]1[SiH2][C@@H]1C.[H][H]  4.06 ± 0.02  1.91 ± 0.02
CCC(C)[SiH3] >> CCC(C)=[SiH2].[H][H]  4.21 ± 0.02  2.28 ± 0.02
CCC(C)[SiH3] >> CCC[SiH2]C  4.57 ± 0.09  -0.50 ± 0.02
CCC(C)[SiH3] >> C=C[SiH3].CC  4.89 ± 0.02  0.96 ± 0.02
SC1=C=CCN=C1 >> S=C1C=CCN=C1  0.98 ± 0.02  -2.16 ± 0.02
SC1=C=CCN=C1 >> C#N.C=CC#CS  1.41 ± 0.02  -0.05 ± 0.02
SC1=C=CCN=C1 >> SC1=CNCC#C1  2.67 ± 0.02  0.76 ± 0.02
C=C1OCCC1CC >> C=C.CC1=CCCO1  2.60 ± 0.01  1.11 ± 0.01
C=C1OCCC1CC >> CCC1CCCC1=O  2.87 ± 0.09  -0.81 ± 0.01
C=C1OCCC1CC >> CCC1C[CH-][O+]=C1C  3.64 ± 0.02  2.07 ± 0.01
C=C1OCCC1CC >> C=CC(CC)CC=O  3.84 ± 0.02  0.25 ± 0.01
B/C(C)=C(\F)N1C=CS1 >> B/C(C)=C(F)/N=C/C=S  0.85 ± 0.09  -0.76 ± 0.03
B/C(C)=C(\F)N1C=CS1 >> BC(=C)/C(F)=N/SC=C  2.81 ± 0.09  -0.56 ± 0.03
C/C(Cl)=C(/N)CC=N >> C#N.C=C(N)C(C)Cl  1.77 ± 0.02  0.46 ± 0.02
C/C(Cl)=C(/N)CC=N >> C=C(Cl)[C@]1(N)C[C@@H]1N  2.04 ± 0.03  0.86 ± 0.02
C/C(Cl)=C(/N)CC=N >> C/C(Cl)=C([NH3+])\C=C\[NH-]  2.97 ± 0.02  2.17 ± 0.02
C/C(Cl)=C(/N)CC=N >> C[C@]1(Cl)N=CC[C@@H]1N  4.19 ± 0.02  -0.43 ± 0.02
C=C(N)C1(C#N)NS1 >> C=C(N)/C(C#N)=[NH+]/[S-]  1.10 ± 0.09  -0.24 ± 0.02
C=C(N)C1(C#N)NS1 >> C=C(N)/C(C#N)=[NH+]\[S-]  1.22 ± 0.09  -0.25 ± 0.03
C=C(N)C1(C#N)NS1 >> C[C@]1(N)N2S[C@@]21C#N  2.04 ± 0.03  0.68 ± 0.02
C=C(N)C1(C#N)NS1 >> CC(=N)C1(C#N)NS1  3.01 ± 0.02  -0.18 ± 0.02
CCC(C)C(F)F >> CC/C(C)=C/F.F  2.97 ± 0.02  0.87 ± 0.02
CCC(C)C(F)F >> CC/C(C)=C\F.F  2.97 ± 0.02  0.87 ± 0.02
CCC(C)C(F)F >> C/C=C/F.CCF  4.86 ± 0.02  1.42 ± 0.02
C/C(=C\Cl)C(C)N >> CC1=C[NH2+]C1C.[Cl-]  2.55 ± 0.02  2.10 ± 0.02
C/C(=C\Cl)C(C)N >> C=C/C(C)=C/Cl.N  3.19 ± 0.02  0.56 ± 0.02
C/C(=C\Cl)C(C)N >> C[C@H]1N[C@]1(C)CCl  3.45 ± 0.09  0.37 ± 0.02
CC[C@]12C[C@H]1ON2 >> CCC(=N)CC=O  1.26 ± 0.09  -3.12 ± 0.02
CC[C@]12C[C@H]1ON2 >> C=C/C(CC)=[NH+]\[O-]  2.10 ± 0.09  -1.32 ± 0.02
CSC(C)(C)CF >> CC(C)=CF.CS  3.19 ± 0.09  0.96 ± 0.02
CSC(C)(C)CF >> CCC(C)(F)SC  3.70 ± 0.02  -0.13 ± 0.02
CSC(C)(C)CF >> CSC1(C)CC1.F  3.81 ± 0.02  0.82 ± 0.02
O=C(S)CC(F)F >> OC(=S)CC(F)F  1.38 ± 0.02  0.10 ± 0.02
O=C(S)CC(F)F >> F.O=C(S)/C=C/F  2.78 ± 0.02  0.85 ± 0.02
O=C(S)CC(F)F >> O=C=CC(F)F.S  2.91 ± 0.02  1.35 ± 0.02
O=C(S)CC(F)F >> F.O=C(S)/C=C\F  2.93 ± 0.02  0.92 ± 0.02
O=C(S)CC(F)F >> O/C(S)=C/C(F)F  2.95 ± 0.02  0.77 ± 0.02
O=C(S)CC(F)F >> CC(F)F.O=C=S  3.14 ± 0.02  -0.44 ± 0.02
O=C(S)CC(F)F >> C=CF.O=C(F)S  3.19 ± 0.02  1.04 ± 0.02
O=C(S)CC(F)F >> O=C(S)C(F)CF  4.42 ± 0.02  0.46 ± 0.02